Calculated reactions, lowest barriers found (electronic energies, gas phase; reactants and products apart; closed-shell steps only; machine-learned potential)

# C=C(N)/C=N\N.OC1=C(Cl)CC1
1. N=C(/C=N\N)C[C@@]1(O)CC[C@@H]1Cl; barrier 28.3 ± 0.8 kcal/mol   reaction energy -28.7 ± 0.8 kcal/mol  (addition)

# C/C(=C/F)SC(N)(P)Cl
1. C/C(=C/F)SC(N)=P.Cl; barrier 25.1 ± 0.6 kcal/mol   reaction energy 6.5 ± 0.6 kcal/mol  (loss of hydrogen chloride)
2. CC(=S)CF.NC(=P)Cl; barrier 40.0 ± 0.7 kcal/mol   reaction energy 11.6 ± 0.6 kcal/mol
3. CC(=S)CF.N=C(P)Cl; barrier 40.4 ± 0.7 kcal/mol   reaction energy 10.9 ± 0.6 kcal/mol
4. C/C(S)=C/F.N=C(P)Cl; barrier 49.0 ± 2.1 kcal/mol   reaction energy 13.0 ± 0.6 kcal/mol

# [SiH3]C1(Cl)NCO/C1=N\CP
1. Cl.[SiH3]C1=NCO/C1=N\CP; barrier 17.4 ± 0.7 kcal/mol   reaction energy 7.0 ± 0.7 kcal/mol  (loss of hydrogen chloride)
2. [SiH3][C@@]1(Cl)NCO[C@H]1N1CP1; barrier 70.4 ± 2.1 kcal/mol   reaction energy 11.2 ± 0.7 kcal/mol
3. [SiH3][C@@]1(Cl)NCO[C@@H]1N1CP1; barrier 70.7 ± 2.1 kcal/mol   reaction energy 11.8 ± 0.7 kcal/mol

# CCC#CCC(C)=N
1. CCC#C/C=C(\C)N; barrier 62.0 ± 0.6 kcal/mol   reaction energy -0.8 ± 0.6 kcal/mol  ([1,3] hydrogen shift)
2. C=C=CCC.C=C=N; barrier 76.9 ± 0.6 kcal/mol   reaction energy 36.7 ± 0.6 kcal/mol
3. CC#CCC.CC#N; barrier 95.7 ± 0.6 kcal/mol   reaction energy 5.3 ± 0.6 kcal/mol